Calculated start, saddle point and product (gas phase, electronic energies; ±0.9 kcal/mol)

O=C/C=C/Cc1ccccc1.[C-]#N → N#CC(/C=C/[O-])Cc1ccccc1 (addition)

Start (Å)
C 0.596 -0.495 -1.507
C 0.421 0.034 -2.726
C 1.562 0.569 -3.459
O 1.499 1.076 -4.565
C -0.498 -1.076 -0.669
C -0.784 -0.200 0.529
C 0.152 -0.100 1.561
C -0.103 0.722 2.652
C -1.291 1.445 2.733
C -2.225 1.347 1.710
C -1.967 0.531 0.611
H 1.586 -0.554 -1.056
H -0.547 0.078 -3.212
H 2.528 0.480 -2.931
H -1.405 -1.202 -1.262
H -0.157 -2.052 -0.320
H 1.073 -0.672 1.491
H 0.629 0.792 3.445
H -1.488 2.075 3.590
H -3.153 1.899 1.765
H -2.693 0.460 -0.189
C 2.713 -2.124 0.475
N 3.099 -3.089 1.023

Saddle point (Å), 13.6 kcal/mol above the start
C 0.649 -0.480 -1.387
C 0.614 -0.513 -2.773
C 1.483 0.320 -3.525
O 1.556 0.418 -4.753
C -0.572 -0.943 -0.595
C -0.758 -0.153 0.672
C 0.112 -0.306 1.757
C -0.039 0.474 2.898
C -1.063 1.414 2.983
C -1.937 1.570 1.913
C -1.779 0.793 0.769
H 1.189 0.349 -0.948
H -0.023 -1.212 -3.302
H 2.141 0.957 -2.895
H -1.450 -0.803 -1.227
H -0.488 -2.005 -0.372
H 0.915 -1.028 1.686
H 0.648 0.349 3.724
H -1.176 2.020 3.871
H -2.735 2.298 1.963
H -2.454 0.923 -0.068
C 1.997 -1.816 -0.503
N 2.718 -2.687 -0.197

Product (Å), -8.3 kcal/mol from the start
C 0.801 -0.329 -1.405
C 0.872 -0.799 -2.821
C 0.772 0.107 -3.864
O 0.776 -0.092 -5.105
C -0.491 -0.767 -0.655
C -0.652 -0.158 0.708
C -0.090 -0.748 1.841
C -0.208 -0.152 3.092
C -0.894 1.050 3.233
C -1.454 1.653 2.112
C -1.331 1.054 0.863
H 0.824 0.766 -1.409
H 0.999 -1.858 -3.012
H 0.675 1.164 -3.506
H -1.317 -0.476 -1.302
H -0.492 -1.857 -0.591
H 0.458 -1.675 1.736
H 0.238 -0.625 3.956
H -0.987 1.514 4.206
H -1.989 2.588 2.210
H -1.769 1.526 -0.008
C 1.964 -0.772 -0.610
N 2.848 -1.173 0.022

Bond lengths, start to saddle to product (Å; atoms in order): C1–C22 3.33, 2.09, 1.48